Computed reactions, easiest found (gas phase, no zero-point energy; products apart; ±0.5 kcal/mol)

Start: CC1=C(OC(C)(C)C)C1
→ C=C(C)C.CC1CC1=O: ΔE = 0 kcal/mol, activation energy 44 kcal/mol
→ C=C(C)C.CC1=C(O)C1: ΔE = 20 kcal/mol, activation energy 61 kcal/mol